Calculated reactions, lowest barriers found (electronic energies, gas phase; products apart; closed-shell steps only; ±0.03 eV)

O=C1CC(C(=O)O)C(=O)N1
→ O=C1CC=C(O)N1.O=C=O: energy change 0.79 eV; activation energy 1.31 eV  (loss of carbon dioxide)
→ O=C(O)C1CC(O)=NC1=O: energy change 0.69 eV; activation energy 2.37 eV  ([1,3] hydrogen shift)
→ NC(=O)C1CC(=O)OC1=O: energy change 0.25 eV; activation energy 2.40 eV
→ O=C1N[C@@]2(O)C[C@@H]1C(=O)O2: energy change 1.04 eV; activation energy 2.41 eV
→ O=C1CC(C(=O)O)C(O)=N1: energy change 0.76 eV; activation energy 2.44 eV  ([1,3] hydrogen shift)
→ O=C1CC(=C(O)O)C(=O)N1: energy change 0.35 eV; activation energy 2.89 eV  ([1,3] hydrogen shift)
→ O=C1CC(C(=O)O)=C(O)N1: energy change 0.34 eV; activation energy 3.18 eV  ([1,3] hydrogen shift)
→ NC(=O)C(C=C=O)C(=O)O: energy change 1.45 eV; activation energy 3.65 eV
→ NC(=O)CC(=C=O)C(=O)O: energy change 1.04 eV; activation energy 3.69 eV

* * *

O=C1CC(c2ccc(Cl)cc2)C(=O)N1
→ O=C1N=C(O)CC1c1ccc(Cl)cc1: energy change 0.69 eV; activation energy 2.34 eV  ([1,3] hydrogen shift)
→ O=C1CC(c2ccc(Cl)cc2)C(O)=N1: energy change 0.68 eV; activation energy 2.35 eV  ([1,3] hydrogen shift)
→ C=C1NC(=O)C=C2C=CC(Cl)=CC2O1: energy change 2.63 eV; activation energy 3.51 eV  ([3,3] sigmatropic shift)
→ O=C1CC2=C3C=CC(Cl)=C[C@@H]3O[C@@H]2N1: energy change 2.19 eV; activation energy 3.86 eV
→ O=C=NC(=O)CCc1ccc(Cl)cc1: energy change 0.73 eV; activation energy 4.70 eV
→ CC(C(=O)N=C=O)c1ccc(Cl)cc1: energy change 0.74 eV; activation energy 4.76 eV

* * *

CC#CC1CC(=O)NC1=O
→ CC#CC1CC(O)=NC1=O: energy change 0.69 eV; activation energy 2.34 eV  ([1,3] hydrogen shift)
→ CC#CC1CC(=O)N=C1O: energy change 0.70 eV; activation energy 2.37 eV  ([1,3] hydrogen shift)
→ C=C1NC(=O)C=C=C(C)O1: energy change 1.97 eV; activation energy 3.30 eV  ([3,3] sigmatropic shift)
→ CC#CC1=C(O)NC(=O)C1: energy change 0.66 eV; activation energy 3.31 eV  ([1,3] hydrogen shift)
→ CC#CC1C=C(O)NC1=O: energy change 1.09 eV; activation energy 3.47 eV  ([1,3] hydrogen shift)
→ CC=C=CCC(=O)N=C=O: energy change 0.83 eV; activation energy 3.57 eV
→ Cc1cc2c(o1)NC(=O)C2: energy change -0.10 eV; activation energy 3.59 eV
→ CC#CC(=C=O)CC(N)=O: energy change 1.29 eV; activation energy 3.63 eV
→ CC#CC(C=C=O)C(N)=O: energy change 1.42 eV; activation energy 3.64 eV
→ CC1=C=C2CC(=O)NC2O1: energy change 2.28 eV; activation energy 3.90 eV
→ C=C=C=CCC(=O)NC=O: energy change 1.55 eV; activation energy 4.01 eV
→ CC#CCCC(=O)N=C=O: energy change 0.70 eV; activation energy 4.66 eV
→ CC#CC(C)C(=O)N=C=O: energy change 0.74 eV; activation energy 4.76 eV

* * *

COC(=O)C1CC(=O)NC1=O
→ COC(=O)C1CC(O)=NC1=O: energy change 0.66 eV; activation energy 2.33 eV  ([1,3] hydrogen shift)
→ COC(=O)C1CC(=O)N=C1O: energy change 0.73 eV; activation energy 2.40 eV  ([1,3] hydrogen shift)
→ CO/C(O)=C1\CC(=O)NC1=O: energy change 0.40 eV; activation energy 2.81 eV  ([1,3] hydrogen shift)
→ COC(=O)C1=C(O)NC(=O)C1: energy change 0.35 eV; activation energy 3.20 eV  ([1,3] hydrogen shift)
→ COC(=O)C1C=C(O)NC1=O: energy change 1.11 eV; activation energy 3.47 eV  ([1,3] hydrogen shift)
→ COC(=O)C(=C=O)CC(N)=O: energy change 1.03 eV; activation energy 3.65 eV
→ COC(=O)CCC(=O)N=C=O: energy change 0.66 eV; activation energy 4.67 eV
→ COC(=O)C(C)C(=O)N=C=O: energy change 0.80 eV; activation energy 4.70 eV

* * *

O=C1CC(Cc2ccccc2)C(=O)N1
→ O=C1CC(Cc2ccccc2)C(O)=N1: energy change 0.75 eV; activation energy 2.45 eV  ([1,3] hydrogen shift)
→ O=C1N=C(O)CC1Cc1ccccc1: energy change 0.69 eV; activation energy 2.48 eV  ([1,3] hydrogen shift)
→ C=C1C=CC=CC1OC1=CCC(=O)N1: energy change 2.87 eV; activation energy 3.22 eV  ([3,3] sigmatropic shift)
→ CC(Cc1ccccc1)C(=O)N=C=O: energy change 0.83 eV; activation energy 4.77 eV
→ O=C=NC(=O)CCCc1ccccc1: energy change 0.84 eV; activation energy 4.78 eV

* * *

O=C1CC(B(O)O)C(=O)N1
→ O=C1CC=C(OB(O)O)N1: energy change 0.20 eV; activation energy 1.79 eV  ([1,3] shift of a group)
→ O=C1C[C@@H]2B(O)O[C@]2(O)N1: energy change 1.45 eV; activation energy 2.24 eV
→ O=C1N=C(O)CC1B(O)O: energy change 0.66 eV; activation energy 2.32 eV  ([1,3] hydrogen shift)
→ O=C1CC(B(O)O)C(O)=N1: energy change 0.85 eV; activation energy 2.43 eV  ([1,3] hydrogen shift)
→ O=C1N[C@@]2(O)C[C@@H]1B(O)O2: energy change 1.23 eV; activation energy 2.44 eV
→ NC(=O)C1CC(=O)OB1O: energy change 0.44 eV; activation energy 2.67 eV
→ O=C1CC(B(O)O)=C(O)N1: energy change 0.68 eV; activation energy 3.18 eV  ([1,3] hydrogen shift)
→ N=C(CC=C=O)OB(O)O: energy change 1.03 eV; activation energy 3.29 eV
→ NC(=O)C(C=C=O)B(O)O: energy change 1.38 eV; activation energy 3.35 eV
→ O=C1NC(O)=CC1B(O)O: energy change 1.04 eV; activation energy 3.52 eV  ([1,3] hydrogen shift)
→ NC(=O)CC(=C=O)B(O)O: energy change 1.02 eV; activation energy 3.70 eV
→ N=C1OC(=O)CC1B(O)O: energy change 0.74 eV; activation energy 3.74 eV  ([1,3] shift of a group)
→ CC(B(O)O)C(=O)N=C=O: energy change 0.92 eV; activation energy 4.72 eV
→ O=C=NC(=O)CCB(O)O: energy change 1.19 eV; activation energy 4.75 eV

* * *

O=C1CC(C(F)F)C(=O)N1
→ O=C1CC(C(F)F)C(O)=N1: energy change 0.75 eV; activation energy 2.43 eV  ([1,3] hydrogen shift)
→ O=C1N=C(O)CC1C(F)F: energy change 0.66 eV; activation energy 2.47 eV  ([1,3] hydrogen shift)
→ F.O=C1C/C(=C/F)C(=O)N1: energy change 0.99 eV; activation energy 3.04 eV  (loss of hydrogen fluoride)
→ O=C1CC(C(F)F)=C(O)N1: energy change 0.94 eV; activation energy 3.46 eV  ([1,3] hydrogen shift)
→ O=C1NC(O)=CC1C(F)F: energy change 1.05 eV; activation energy 3.50 eV  ([1,3] hydrogen shift)
→ N=C1OC(=O)CC1C(F)F: energy change 0.91 eV; activation energy 3.69 eV  ([1,3] shift of a group)
→ NC(=O)CC(=C=O)C(F)F: energy change 1.37 eV; activation energy 3.84 eV
→ NC(=O)C(C=C=O)C(F)F: energy change 1.44 eV; activation energy 3.86 eV
→ N=C1CC(C(F)F)C(=O)O1: energy change 0.82 eV; activation energy 4.15 eV  ([1,3] shift of a group)
→ O=C1C[C@@H](F)[C@H](F)C(=O)N1: energy change 0.49 eV; activation energy 4.34 eV
→ CC(C(=O)N=C=O)C(F)F: energy change 0.82 eV; activation energy 4.74 eV
→ O=C=NC(=O)CCC(F)F: energy change 0.76 eV; activation energy 4.83 eV

* * *

O=C1CC(O)C(=O)N1
→ O=C1C[C@@H]2O[C@]2(O)N1: energy change 1.37 eV; activation energy 2.23 eV
→ O=C1N=C(O)CC1O: energy change 0.68 eV; activation energy 2.33 eV  ([1,3] hydrogen shift)
→ O=C1CC(O)C(O)=N1: energy change 0.77 eV; activation energy 2.46 eV  ([1,3] hydrogen shift)
→ O=CCC(=O)N[C]O: energy change 2.33 eV; activation energy 2.79 eV
→ O.O=C1C=CC(=O)N1: energy change 0.60 eV; activation energy 2.82 eV  (loss of water)
→ NC(=O)CC=O.[C-]#[O+]: energy change 0.92 eV; activation energy 2.89 eV  (loss of carbon monoxide)
→ C=C(O)NC(=O)C=O: energy change 1.30 eV; activation energy 2.90 eV
→ NC(=O)C(O)C=C=O: energy change 1.28 eV; activation energy 3.34 eV
→ O=C1NC(O)=CC1O: energy change 1.09 eV; activation energy 3.49 eV  ([1,3] hydrogen shift)
→ O=C1CC(O)=C(O)N1: energy change 1.14 eV; activation energy 3.75 eV  ([1,3] hydrogen shift)
→ CC(=O)NC(=O)C=O: energy change 0.58 eV; activation energy 4.17 eV
→ CC(O)C(=O)N=C=O: energy change 0.68 eV; activation energy 4.71 eV
→ O=C=NC(=O)CCO: energy change 0.73 eV; activation energy 4.73 eV

* * *

O=C1CC(c2ccccc2)C(=O)N1
→ O=C1N=C(O)CC1c1ccccc1: energy change 0.69 eV; activation energy 2.34 eV  ([1,3] hydrogen shift)
→ O=C1CC(c2ccccc2)C(O)=N1: energy change 0.69 eV; activation energy 2.35 eV  ([1,3] hydrogen shift)
→ O=C=NC(=O)CCc1ccccc1: energy change 0.76 eV; activation energy 4.64 eV
→ CC(C(=O)N=C=O)c1ccccc1: energy change 0.74 eV; activation energy 4.74 eV

* * *

CS(=O)C1CC(=O)NC1=O
→ C[S+](O)C1CC(=O)N=C1[O-]: energy change 1.64 eV; activation energy 1.68 eV  ([1,5] hydrogen shift)
→ C[S+](O)C1CC([O-])=NC1=O: energy change 1.64 eV; activation energy 1.68 eV  ([1,5] hydrogen shift)
→ C[S+](O)C1=C([O-])NC(=O)C1: energy change 0.81 eV; activation energy 1.96 eV  ([1,3] hydrogen shift)
→ [CH2-][S+](O)C1CC(=O)NC1=O: energy change 1.18 eV; activation energy 2.26 eV  ([1,3] hydrogen shift)
→ CS(=O)C1CC(O)=NC1=O: energy change 0.64 eV; activation energy 2.32 eV  ([1,3] hydrogen shift)
→ CS(=O)C1CC(=O)N=C1O: energy change 0.75 eV; activation energy 2.41 eV  ([1,3] hydrogen shift)
→ C[S+]1[CH-]CC(=O)NC(=O)O1: energy change 1.53 eV; activation energy 2.49 eV  ([1,3] shift of a group)
→ [CH2-][S+]1OC2(O)NC(=O)CC12: energy change 1.65 eV; activation energy 2.75 eV
→ CS(=O)C1C=C(O)NC1=O: energy change 0.97 eV; activation energy 3.44 eV  ([1,3] hydrogen shift)
→ C[S+]1C=C([O-])NC(=O)CO1: energy change 1.66 eV; activation energy 3.66 eV  ([1,3] shift of a group)

* * *

O=C1CC(Cl)C(=O)N1
→ O=C1N=C(O)CC1Cl: energy change 0.68 eV; activation energy 2.34 eV  ([1,3] hydrogen shift)
→ O=C1CC(Cl)C(O)=N1: energy change 0.69 eV; activation energy 2.40 eV  ([1,3] hydrogen shift)
→ Cl.O=C1C=CC(=O)N1: energy change 0.68 eV; activation energy 2.72 eV  (loss of hydrogen chloride)
→ O=C1NC(O)=CC1Cl: energy change 1.00 eV; activation energy 3.39 eV  ([1,3] hydrogen shift)
→ O=C1CC(Cl)=C(O)N1: energy change 0.92 eV; activation energy 3.47 eV  ([1,3] hydrogen shift)
→ NC(=O)C(Cl)C=C=O: energy change 1.32 eV; activation energy 3.61 eV
→ N=C1OC(=O)CC1Cl: energy change 0.76 eV; activation energy 3.66 eV  ([1,3] shift of a group)
→ NC(=O)CC(Cl)=C=O: energy change 1.61 eV; activation energy 3.78 eV
→ CC(Cl)C(=O)N=C=O: energy change 0.69 eV; activation energy 4.77 eV
→ O=C=NC(=O)CCCl: energy change 0.63 eV; activation energy 4.79 eV

* * *

COC1CC(=O)NC1=O
→ COC1CC(O)=NC1=O: energy change 0.70 eV; activation energy 2.33 eV  ([1,3] hydrogen shift)
→ COC1CC(=O)N=C1O: energy change 0.73 eV; activation energy 2.38 eV  ([1,3] hydrogen shift)
→ COC1C=C(O)NC1=O: energy change 1.08 eV; activation energy 3.45 eV  ([1,3] hydrogen shift)
→ COC(C=C=O)C(N)=O: energy change 1.44 eV; activation energy 3.52 eV
→ COC1=C(O)NC(=O)C1: energy change 1.09 eV; activation energy 3.59 eV  ([1,3] hydrogen shift)
→ COC(=C=O)CC(N)=O: energy change 1.79 eV; activation energy 3.83 eV
→ O=C1N[C@@]2(O)CO[C@@H]1C2: energy change 0.67 eV; activation energy 4.06 eV
→ COC(C)C(=O)N=C=O: energy change 0.65 eV; activation energy 4.77 eV
→ COCCC(=O)N=C=O: energy change 0.74 eV; activation energy 4.87 eV